Computed reactant, transition state and product (gas phase, no zero-point energy; from a machine-learned potential, ±0.6 kcal/mol)

C/C(O)=N/CC(=N)F → CC(=O)N1CC1(N)F

Start (Å)
C -0.41 -2.34 -0.67
C -0.12 -1.02 -0.04
O 1.19 -0.88 0.26
N -1.06 -0.19 0.18
C -0.73 1.02 0.94
C 0.06 2.00 0.12
N 1.30 1.89 -0.08
F -0.67 2.98 -0.42
H 0.16 -2.44 -1.59
H -0.09 -3.14 -0.00
H -1.47 -2.43 -0.88
H 1.43 0.06 0.33
H -0.13 0.78 1.82
H -1.65 1.49 1.25
H 1.66 2.61 -0.70

Saddle point (Å), 23 kcal/mol above the start
C -0.37 -2.07 -0.86
C -0.05 -0.96 0.10
O 1.05 -0.95 0.68
N -1.02 -0.01 0.22
C -0.71 0.98 1.27
C -0.08 1.64 0.16
N 1.22 1.62 -0.11
F -0.79 2.46 -0.59
H 0.28 -1.99 -1.73
H -0.17 -3.03 -0.39
H -1.41 -2.02 -1.19
H 1.69 0.82 0.31
H -0.03 0.65 2.05
H -1.61 1.46 1.64
H 1.47 1.83 -1.06

Product (Å), 15 kcal/mol from the start
C -0.25 -1.75 -0.99
C -0.24 -1.09 0.36
O 0.25 -1.58 1.35
N -0.91 0.15 0.38
C -0.56 1.11 1.44
C -0.17 1.35 0.05
N 1.18 1.38 -0.35
F -0.88 2.22 -0.71
H -0.02 -1.03 -1.78
H 0.45 -2.57 -1.00
H -1.26 -2.13 -1.18
H 1.77 0.86 0.28
H 0.21 0.79 2.13
H -1.40 1.65 1.84
H 1.31 1.06 -1.30

Bond lengths, start to saddle to product (Å; atoms in order): O3–H12 0.98, 1.92, 3.07; N4–C6 2.45, 1.89, 1.45; N7–H12 1.88, 1.02, 1.01


CC1C=C(CBr)N(C)CO1 → C/C=C/C(CBr)=N/C.C=O (retro-[4+2] cycloaddition)

Start (Å)
C -1.24 -1.85 -1.73
C -1.07 -0.39 -1.33
C 0.38 -0.04 -1.18
C 0.88 0.48 -0.05
C 2.34 0.65 0.16
Br 3.18 -0.95 0.92
N 0.02 0.96 0.96
C 0.19 0.36 2.28
C -1.34 1.01 0.50
O -1.75 -0.21 -0.10
H -2.30 -2.09 -1.79
H -0.78 -2.03 -2.70
H -0.77 -2.49 -0.99
H -1.54 0.25 -2.09
H 1.05 -0.28 -2.00
H 2.86 0.81 -0.78
H 2.57 1.46 0.85
H 1.23 0.42 2.59
H -0.11 -0.70 2.29
H -0.41 0.91 3.00
H -2.00 1.19 1.34
H -1.42 1.81 -0.24

Saddle point (Å), 38 kcal/mol above the start
C -1.32 -1.01 -2.75
C -0.72 -0.26 -1.62
C 0.51 -0.52 -1.10
C 0.91 0.09 0.11
C 2.33 -0.04 0.55
Br 2.50 -1.48 1.86
N -0.00 0.69 0.84
C 0.35 1.37 2.07
C -1.62 -0.07 0.97
O -1.83 -0.96 0.10
H -2.38 -1.16 -2.57
H -1.22 -0.45 -3.68
H -0.85 -1.98 -2.88
H -1.19 0.68 -1.36
H 1.12 -1.32 -1.50
H 2.98 -0.31 -0.28
H 2.70 0.85 1.04
H 0.99 2.23 1.85
H 0.86 0.72 2.78
H -0.56 1.74 2.52
H -1.43 -0.41 2.00
H -2.19 0.87 0.94

Product (Å), 25 kcal/mol from the start
C -1.03 -1.13 -2.86
C -0.55 -0.32 -1.71
C 0.55 -0.60 -0.99
C 0.96 0.18 0.19
C 2.39 -0.01 0.61
Br 2.52 -1.55 1.81
N 0.12 0.93 0.80
C 0.55 1.66 1.98
C -2.47 -0.29 1.11
O -2.84 -1.03 0.23
H -2.00 -1.56 -2.61
H -1.17 -0.50 -3.74
H -0.34 -1.93 -3.11
H -1.14 0.53 -1.41
H 1.18 -1.43 -1.27
H 3.03 -0.24 -0.23
H 2.79 0.83 1.17
H 1.17 2.52 1.70
H 1.12 1.04 2.68
H -0.33 2.04 2.49
H -1.89 -0.65 1.97
H -2.70 0.79 1.09

Changing bonds at start, saddle and product (Å; atoms numbered as listed): C2–O10 1.42, 2.17, 3.09; N7–C9 1.44, 1.79, 2.88


CC1=C(NF)NC1P → C[C@]1(F)C(=N)N[C@@H]1P ([1,3] shift of a group)

Start (Å)
C 1.93 0.51 0.10
C 0.49 0.20 0.21
C -0.28 -0.83 0.61
N -0.07 -2.11 1.12
F -0.68 -2.14 2.43
N -1.53 -0.36 0.10
C -0.77 0.88 -0.30
P -0.78 1.27 -2.10
H 2.26 0.51 -0.94
H 2.53 -0.23 0.64
H 2.16 1.49 0.52
H 0.92 -2.21 1.36
H -2.24 -0.20 0.81
H -1.06 1.76 0.27
H -2.18 1.36 -2.25
H -0.71 -0.08 -2.53

Saddle point (Å), 26 kcal/mol above the start
C 1.86 0.35 0.10
C 0.43 0.03 0.13
C -0.36 -1.09 0.49
N -0.20 -2.10 1.28
F 0.29 -0.54 2.62
N -1.56 -0.56 -0.04
C -0.82 0.72 -0.32
P -0.80 1.36 -2.06
H 2.22 0.36 -0.93
H 2.43 -0.38 0.68
H 2.04 1.34 0.51
H 0.78 -2.21 1.52
H -2.33 -0.51 0.60
H -1.09 1.52 0.36
H -2.20 1.43 -2.20
H -0.70 0.09 -2.67

Product (Å), -64 kcal/mol from the start
C 1.71 0.01 -0.21
C 0.48 0.14 0.64
C -0.37 -1.13 0.81
N -0.32 -2.22 1.46
F 0.81 0.73 1.83
N -1.34 -0.63 -0.04
C -0.81 0.74 -0.01
P -0.66 1.70 -1.58
H 1.47 -0.49 -1.15
H 2.46 -0.58 0.32
H 2.12 1.00 -0.43
H 0.54 -2.28 1.98
H -2.31 -0.89 -0.02
H -1.29 1.38 0.73
H -2.04 1.76 -1.84
H -0.45 0.59 -2.43

Changing bonds at start, saddle and product (Å; atoms numbered as listed): N4–F5 1.45, 2.11, 3.18; C2–F5 3.43, 2.55, 1.38